Easiest reactions found, calculated (gas phase, no zero-point energy; products apart; closed-shell steps only; from a machine-learned potential)

Reactant: C=C1[C@@H]2OC[C@@]1(O)[C@H]2C
Product: C=C1C(=O)COC1CC
Barrier: 71.0 ± 0.4 kcal/mol
Reaction energy: -30.1 ± 0.4 kcal/mol

Reactant: C=C1[C@@H]2OC[C@@]1(O)[C@H]2C
Product: C=C[C@@H]1OCC(=O)[C@H]1C
Barrier: 74.4 ± 0.4 kcal/mol
Reaction energy: -29.3 ± 0.4 kcal/mol

Reactant: C=C1[C@@H]2OC[C@@]1(O)[C@H]2C
Product: C=C1C(=O)[C@@H](C)[C@H]1OC
Barrier: 82.9 ± 0.4 kcal/mol
Reaction energy: -7.2 ± 0.4 kcal/mol

Reactant: C[C@@H](N)[C@@](C)(O)C(O)=C=N
Product: C[C@@H](N)[C@@](C)(O)C([O-])=C=[NH2+]
Barrier: 43.4 ± 0.7 kcal/mol
Reaction energy: 7.3 ± 0.7 kcal/mol

Reactant: C[C@@H](N)[C@@](C)(O)C(O)=C=N
Product: C[C@@H](N)[C@@]1(C)O[C@@]1(O)C=N
Barrier: 52.4 ± 0.7 kcal/mol
Reaction energy: -4.4 ± 0.7 kcal/mol

Reactant: C[C@@H](N)[C@@](C)(O)C(O)=C=N
Product: C/C(=C(\O)C#N)C(C)N.O
Barrier: 53.4 ± 0.7 kcal/mol
Reaction energy: -14.2 ± 0.7 kcal/mol

Reactant: C[C@@H](N)[C@@](C)(O)C(O)=C=N
Product: CC(=O)C(O)=C=N.CCN
Barrier: 88.3 ± 0.7 kcal/mol
Reaction energy: 15.6 ± 0.7 kcal/mol

Reactant: C[C@@H](N)[C@@](C)(O)C(O)=C=N
Product: C.CC(N)C(=O)C(O)=C=N
Barrier: 95.7 ± 0.7 kcal/mol
Reaction energy: 6.0 ± 0.7 kcal/mol

Reactant: CC1(C(=O)CN)C=C(Cl)C1
Product: C=C(Cl)/C=C(\C)C(=O)CN
Barrier: 39.0 ± 0.7 kcal/mol
Reaction energy: -8.2 ± 0.7 kcal/mol

Reactant: CC1(C(=O)CN)C=C(Cl)C1
Product: C[C@]12C[C@](Cl)(C1)NCC2=O
Barrier: 56.1 ± 0.7 kcal/mol
Reaction energy: -16.9 ± 0.7 kcal/mol

Reactant: CC1(C(=O)CN)C=C(Cl)C1
Product: C[C@@]12C=C(Cl)[C@@H]1[C@@]2(O)CN
Barrier: 59.3 ± 0.7 kcal/mol
Reaction energy: 29.3 ± 0.7 kcal/mol

Reactant: CC1(C(=O)CN)C=C(Cl)C1
Product: C[C@@]12C=C(Cl)[C@@H]1O[C@H]2CN
Barrier: 79.5 ± 0.7 kcal/mol
Reaction energy: 24.1 ± 0.7 kcal/mol

Reactant: CC1(C(=O)CN)C=C(Cl)C1
Product: C=C1C=C(Cl)C1.NCC=O
Barrier: 85.7 ± 0.8 kcal/mol
Reaction energy: 30.4 ± 0.7 kcal/mol

Reactant: NCOCOCO
Product: C=O.C=O.NCO
Barrier: 42.5 ± 0.5 kcal/mol
Reaction energy: 31.6 ± 0.5 kcal/mol

Reactant: NCOCOCO
Product: C=O.NCOCO
Barrier: 48.1 ± 0.5 kcal/mol
Reaction energy: 14.4 ± 0.5 kcal/mol

Reactant: NCOCOCO
Product: C=N.OCOCO
Barrier: 56.4 ± 0.5 kcal/mol
Reaction energy: 17.7 ± 0.5 kcal/mol

Reactant: NCOCOCO
Product: C=N.O=COCO.[H][H]
Barrier: 65.8 ± 0.5 kcal/mol
Reaction energy: 26.2 ± 0.5 kcal/mol